Loss of hydrogen fluoride, calculated reaction energy and barrier (gas phase, electronic energies; products apart; closed-shell steps only; from a machine-learned potential, ±0.6 kcal/mol)

reaction energy, barrier in kcal/mol
C[C@H]1SS[C@@]1(O)F → CC1SSC1=O.F: -2.9, 35.2
CCC(N)(F)CCl → CC/C(N)=C\Cl.F: 19.8, 46.9
CC1(F)CCNS1 → CC1=CCNS1.F: 14.1, 55.3
C[C@](F)(OP)[C@@H](F)S → C=C(OP)C(F)S.F: 20.9, 60.3
C[C@]1(F)CO[C@H](Br)O[C@H]1O → C=C1CO[C@H](Br)O[C@H]1O.F: 19.6, 73.7
C=C/C=N\C(F)(F)F → C=C=CN=C(F)F.F: 36.7, 74.0
CCC1(C)NN=C1F → CCC1(C)C2=NN21.F: 64.8, 81.0